Calculated start, saddle point and product (gas phase, electronic energies; ±0.02 eV)

C[C@@H]1[C@@H](C#N)N1C → C=NC(C)C=C=N

15
reactant, positions in Å
C -1.15 -1.65 -0.63
C -0.37 -0.37 -0.51
C 1.07 -0.39 -0.12
C 1.95 0.59 -0.70
N 2.65 1.41 -1.12
N 0.02 0.05 0.82
C -0.07 1.48 1.13
H -1.05 -2.08 -1.63
H -0.80 -2.37 0.11
H -2.21 -1.46 -0.45
H -0.64 0.42 -1.20
H 1.54 -1.33 0.13
H -0.82 1.97 0.52
H -0.35 1.58 2.18
H 0.88 1.99 0.98

15
transition state, 2.01 eV above the reactant
C -1.18 -1.64 -0.48
C -0.33 -0.40 -0.45
C 1.16 -0.64 -0.43
C 1.89 0.49 -0.61
N 2.02 1.67 -0.47
N -0.18 0.15 0.88
C -0.08 1.48 0.99
H -1.10 -2.12 -1.46
H -0.85 -2.34 0.28
H -2.22 -1.39 -0.29
H -0.62 0.34 -1.20
H 1.57 -1.54 -0.01
H -0.60 2.11 0.26
H -0.04 1.86 2.01
H 1.20 1.83 0.50

15
product, 0.43 eV relative to the reactant
C -0.96 -1.43 -0.67
C -0.25 -0.20 -0.11
C 1.24 -0.40 -0.10
C 2.06 0.43 -0.70
N 2.80 1.14 -1.39
N -0.70 -0.01 1.27
C -1.32 1.07 1.52
H -0.62 -1.63 -1.69
H -0.73 -2.30 -0.05
H -2.03 -1.28 -0.68
H -0.49 0.67 -0.72
H 1.66 -1.24 0.44
H -1.51 1.84 0.76
H -1.68 1.25 2.53
H 3.18 1.94 -0.90

Changing bonds at start, saddle and product (Å; atoms numbered as listed): C3-N6 1.47, 2.04, 2.41; C7-H15 1.09, 1.41, 5.18; N5-H15 2.81, 1.29, 1.02